Substituent effects on [R]CC(=O)SC with phosphine (addition), computed (gas phase, no zero-point energy; relative to separate molecules; closed-shell steps only; lowest routes found; from a machine-learned potential)

R = isopropyl: CSC(=O)CC(C)C.P → CSC(CC(C)C)OP

| R | barrier (kcal/mol) | reaction energy (kcal/mol) |
|---|---|---|
| methylsulfonyl | 65.4 ± 0.7 | -7.7 ± 0.7 |
| methoxy | 65.5 ± 0.6 | -7.4 ± 0.6 |
| H | 66.1 ± 0.5 | -7.1 ± 0.4 |
| 2-oxopropyl | 66.2 ± 0.8 | -6.0 ± 0.7 |
| trifluoromethoxy | 66.6 ± 0.8 | -9.9 ± 0.8 |
| cyanomethyl | 66.6 ± 0.7 | -5.7 ± 0.6 |
| silyl | 67.0 ± 0.5 | -6.1 ± 0.5 |
| oxiranyl | 67.3 ± 0.7 | -8.3 ± 0.6 |
| cyclobutyl | 67.3 ± 0.8 | -5.8 ± 0.7 |
| acetoxy | 67.4 ± 0.8 | -6.6 ± 0.7 |
| 2-hydroxyethyl | 67.7 ± 0.7 | -6.1 ± 0.6 |
| trifluoromethyl | 67.9 ± 0.8 | -8.4 ± 0.7 |
| isopropyl | 68.2 ± 0.7 | -5.2 ± 0.6 |
| 4-pyridyl | 69.4 ± 0.9 | -8.3 ± 0.8 |
| fluoromethyl | 70.0 ± 0.6 | -5.7 ± 0.6 |
| allyl | 71.5 ± 0.7 | -3.7 ± 0.6 |